Computed reactant, transition state and product (electronic energies, gas phase; from a machine-learned potential, ±0.6 kcal/mol)

[NH+]#CN(CCN)[N+](=O)[O-] → N#CN(CCN)[N+](=O)O ([1,5] hydrogen shift)

Reactant (Å):
C 0.48 -0.91 -0.60
N -0.87 -0.39 -0.31
C -1.53 -0.60 0.76
N -2.24 -0.91 1.64
C 1.52 -0.21 0.26
N 1.33 1.23 0.17
H 0.45 -1.98 -0.46
H 0.62 -0.70 -1.66
H -2.44 -0.71 2.61
H 2.50 -0.58 -0.05
H 1.38 -0.51 1.30
H 1.76 1.60 -0.67
H 1.78 1.70 0.94
O -2.32 1.39 -0.57
N -1.38 0.88 -1.09
O -0.76 1.08 -2.07

Transition state (Å), 39.1 kcal/mol above it:
C 0.52 -0.99 -0.76
N -0.90 -0.70 -0.42
C -1.38 -0.83 0.79
N -2.09 -0.47 1.66
C 1.46 -0.38 0.26
N 1.10 1.02 0.46
H 0.59 -2.08 -0.81
H 0.65 -0.60 -1.76
H -2.18 0.62 1.17
H 2.48 -0.55 -0.08
H 1.35 -0.90 1.21
H 1.56 1.61 -0.23
H 1.41 1.35 1.36
O -2.07 1.36 -0.02
N -1.33 0.77 -0.80
O -0.92 1.12 -1.85

Product (Å), at +12.9 kcal/mol:
C 0.47 -0.96 -0.70
N -0.89 -0.47 -0.31
C -1.42 -0.82 0.89
N -1.92 -1.07 1.90
C 1.48 -0.37 0.28
N 1.24 1.06 0.41
H 0.41 -2.05 -0.66
H 0.62 -0.64 -1.73
H -2.44 0.94 0.68
H 2.48 -0.64 -0.08
H 1.35 -0.84 1.25
H 1.76 1.59 -0.28
H 1.54 1.39 1.32
O -2.27 1.37 -0.18
N -1.28 0.72 -0.80
O -0.85 1.17 -1.80

Bond lengths, start to saddle to product (Å; atoms in order): N4–H9 1.01, 1.20, 2.40; H9–O14 3.82, 1.40, 0.98